Isomers by computed energy, kcal/mol (gas phase, no zero-point energy; best shapes found; machine-learned potential)

isomer,energy
C[SiH2]N(C)[C@@H](C)[C@](C)(P)SC,0.0
CS[C@@](C)(P)[C@H](C)N(C)C[SiH3],31.4 ± 0.8
CSC(C)(P)C(C)[NH+](C)C[SiH2-],71.4 ± 0.8

isomer,energy
C=C1ON=C(N)N1C,0.0
C#CN(C)/C(N)=N\O,41.9 ± 0.6
C#CN(C)C(=N)NO,44.0 ± 0.6

isomer,energy
CC(C)=C(OC(N)=O)C(=O)O,0.0
CC(C)C1(OC(N)=O)OC1=O,25.1 ± 0.8
CC(C)C1(OC(=N)O)OC1=O,44.9 ± 0.8

isomer,energy
N#CC(=N)/[N+]([S-])=C/C=N,0.0
N#CC(=N)/[N+]([S-])=C\C=N,4.5 ± 0.7
N#CC1=[N+]([S-])C(C=N)N1,7.6 ± 0.7
N#CC(=N\[S-])/[NH+]=C\C=N,10.4 ± 2.1